Loss of formaldehyde: 7 computed examples (gas phase, no zero-point energy; products apart; closed-shell steps only; ±0.6 kcal/mol)

(reaction energy; kcal/mol)
CCC(=O)C(NC)OC>>C=O.CC/C(O)=C\NC  25.7
CC=C=CC(NN)OC>>C/C=C\C=C\NN.C=O  -3.8
COCC(CCN)OC>>C=O.COC(C)CCN  7.8
CON(CO)SC>>C=O.CONSC  21.3
C#CC(CC)CCOC>>C#CC(CC)CC.C=O  9.4
COCC(C)CCCO>>C=O.CCC(C)COC  18.2
O=C1CC([N+](=O)[O-])CO1>>C=O.O=C1CC=[N+]([O-])O1  36.6